Calculated barriers (electronic energies, gas phase; relative to separate molecules; closed-shell steps only; from a machine-learned potential, ±3 kJ/mol)

reaction, barrier (kJ/mol)
CC1=CC=NC1.O=CC(=O)C=O >> CC1=C[C@@H]([C@H](O)C(=O)C=O)N=C1  88
CC1=CC=NC1.O=CC(=O)C=O >> CC1=CC(OCC(=O)C=O)N=C1  147
CNCSN=O.N=C=C(O)SF >> CNCS.N=C=C(ON=O)SF  127
CNCOC1(Br)CO1 >> CNCBr.O=C1CO1  106
CNCOC1(Br)CO1 >> CNCOC(=O)CBr  152
C/C=C(C)/N=N/C >> C=NN/C(C)=C/C  276